Calculated reactions, lowest barriers found (gas phase, no zero-point energy; relative to separate molecules; products apart, ions in contact; closed-shell steps only; machine-learned potential)

From C1CC2=C1N2.CP(O)C(P)S
- CP(O)[C@@H](S)P[C@@]12CC[C@@H]1N2: Ea = 9 ± 1 kcal/mol   reaction energy -102 ± 1 kcal/mol  (addition)

From CCC1(OC)CC1
- C=CC(CC)OC: Ea = 68 ± 1 kcal/mol   reaction energy -6 ± 1 kcal/mol
- C/C=C(\CC)OC: Ea = 70 ± 1 kcal/mol   reaction energy -11 ± 1 kcal/mol
- C/C=C(/CC)OC: Ea = 72 ± 2 kcal/mol   reaction energy -9 ± 1 kcal/mol
- C=C(C)CC.C=O: Ea = 74 ± 1 kcal/mol   reaction energy +3 ± 1 kcal/mol  (loss of formaldehyde)
- CC=C1CC1.CO: Ea = 79 ± 1 kcal/mol   reaction energy +27 ± 1 kcal/mol  (loss of methanol)
- CCC1=CC1.CO: Ea = 82 ± 1 kcal/mol   reaction energy +41 ± 1 kcal/mol  (loss of methanol)
- C=O.CCC1CC1: Ea = 97 ± 2 kcal/mol   reaction energy +11 ± 1 kcal/mol  (loss of formaldehyde)
- CCCC1(O)CC1: Ea = 112 ± 2 kcal/mol   reaction energy -10 ± 1 kcal/mol

From CC(=O)C[SiH](O)CCl
- C=C(C)O[SiH](O)CCl: Ea = 26 ± 1 kcal/mol   reaction energy -10 ± 1 kcal/mol  ([1,3] shift of a group)
- CC(=O)C[Si](C)(O)Cl: Ea = 57 ± 1 kcal/mol   reaction energy -46 ± 1 kcal/mol
- C/C(O)=C/[SiH](O)CCl: Ea = 62 ± 1 kcal/mol   reaction energy +8 ± 1 kcal/mol  ([1,3] hydrogen shift)
- C=C(O)C[SiH](O)CCl: Ea = 70 ± 1 kcal/mol   reaction energy +14 ± 1 kcal/mol  ([1,3] hydrogen shift)
- C=[Si](O)CCl.CC=O: Ea = 71 ± 1 kcal/mol   reaction energy +58 ± 1 kcal/mol  (loss of acetaldehyde)
- C=[Si](O)CC(C)=O.Cl: Ea = 77 ± 2 kcal/mol   reaction energy +39 ± 1 kcal/mol  (loss of hydrogen chloride)

From [BH3-][SH+]COc1ccccc1
- BSCOC1C=CC=CC1: Ea = 33 ± 1 kcal/mol   reaction energy -1 ± 1 kcal/mol
- Oc1ccccc1.[BH3-][S+]=C: Ea = 40 ± 1 kcal/mol   reaction energy +15 ± 1 kcal/mol
- [BH3-][S+]1COC2=CC=CCC21: Ea = 64 ± 1 kcal/mol   reaction energy +11 ± 1 kcal/mol

From C=C(OC)C(C)=C=S
- COC1=C(C)C(=S)C1: Ea = 25 ± 1 kcal/mol   reaction energy -5 ± 1 kcal/mol  (ring closure (ring of 4))
- CO/C(C)=C1/CC1=S: Ea = 68 ± 1 kcal/mol   reaction energy +17 ± 1 kcal/mol
- C=C(OC)C1CC1=S: Ea = 74 ± 1 kcal/mol   reaction energy +18 ± 1 kcal/mol

From OCC(F)CCl
- F.OC/C=C/Cl: Ea = 61 ± 1 kcal/mol   reaction energy +16 ± 1 kcal/mol  (loss of hydrogen fluoride)
- OCC(Cl)CF: Ea = 63 ± 1 kcal/mol   reaction energy 0 ± 1 kcal/mol
- F.O/C=C\CCl: Ea = 65 ± 1 kcal/mol   reaction energy +10 ± 1 kcal/mol  (loss of hydrogen fluoride)
- F.OC/C=C\Cl: Ea = 65 ± 1 kcal/mol   reaction energy +16 ± 1 kcal/mol  (loss of hydrogen fluoride)
- F.O/C=C/CCl: Ea = 65 ± 1 kcal/mol   reaction energy +10 ± 1 kcal/mol  (loss of hydrogen fluoride)
- C=C(F)CO.Cl: Ea = 68 ± 1 kcal/mol   reaction energy +18 ± 1 kcal/mol  (loss of hydrogen chloride)
- F.O=CCCCl: Ea = 69 ± 1 kcal/mol   reaction energy +3 ± 1 kcal/mol  (loss of hydrogen fluoride)
- Cl.FC1COC1: Ea = 73 ± 1 kcal/mol   reaction energy +30 ± 1 kcal/mol  (loss of hydrogen chloride)
- C=C(F)CCl.O: Ea = 75 ± 1 kcal/mol   reaction energy +13 ± 1 kcal/mol  (loss of water)
- OCCC(F)Cl: Ea = 81 ± 1 kcal/mol   reaction energy -1 ± 1 kcal/mol
- C=O.FCCCl: Ea = 101 ± 1 kcal/mol   reaction energy +22 ± 1 kcal/mol  (loss of formaldehyde)

From S=C1C=C2NOC(O1)O2
- N=C1O[C@@H]2OC(=S)[C@H]1O2: Ea = 9 ± 2 kcal/mol   reaction energy -76 ± 1 kcal/mol  ([1,3] shift of a group)
- O=CONC(=O)C=C=S: Ea = 27 ± 1 kcal/mol   reaction energy -48 ± 1 kcal/mol

From C=C/C=N\OC(=O)CCC
- CCCC(=O)C/C=C\N=O: Ea = 54 ± 1 kcal/mol   reaction energy +21 ± 1 kcal/mol  ([1,5] shift of a group)

From C[C@@H](Br)[C@@](C)(N)CO
- CC(C)C(=[NH2+])CO.[Br-]: Ea = 55 ± 1 kcal/mol   reaction energy +9 ± 1 kcal/mol  (loss of bromide)
- Br.C=CC(C)(N)CO: Ea = 55 ± 1 kcal/mol   reaction energy +23 ± 1 kcal/mol  (loss of hydrogen bromide)
- C[C-](Br)C(C)([NH3+])CO: Ea = 64 ± 1 kcal/mol   reaction energy +57 ± 1 kcal/mol  ([1,3] hydrogen shift)
- CC(=N)CO.CCBr: Ea = 105 ± 1 kcal/mol   reaction energy +17 ± 1 kcal/mol

From CC(=O)O/N=C/c1ccc(N)cc1
- CC(=O)O.N#Cc1ccc(N)cc1: Ea = 36 ± 1 kcal/mol   reaction energy -34 ± 1 kcal/mol  (loss of acetic acid)
- CC(=O)O/N=C/C1=CCC(=N)C=C1: Ea = 80 ± 1 kcal/mol   reaction energy +27 ± 1 kcal/mol  (hydrogen shift)

From C[C@@H](F)[C@@]12CC(=C1O)OCO2
- C=O.CC(F)C1=C(O)C(=O)C1: Ea = 4 ± 1 kcal/mol   reaction energy -46 ± 1 kcal/mol  (retro-[4+2] cycloaddition)
- C=C1OCOC(C(C)F)=C1O: Ea = 30 ± 1 kcal/mol   reaction energy -67 ± 1 kcal/mol  (ring opening)

From CS/C=N/OC(=O)CCF
- CSC#N.O=C(O)CCF: Ea = 37 ± 1 kcal/mol   reaction energy -30 ± 1 kcal/mol
- CS/C=N/O/C(O)=C\CF: Ea = 71 ± 1 kcal/mol   reaction energy +24 ± 1 kcal/mol  ([1,3] hydrogen shift)
- CS/C=N/O/C(O)=C/CF: Ea = 75 ± 1 kcal/mol   reaction energy +23 ± 1 kcal/mol  ([1,3] hydrogen shift)